[R]CN with methaniminium (hydrogen transfer between molecules): calculated barriers for 9 substituents R (gas phase, no zero-point energy; relative to the pair in contact; products in contact; lowest routes found; from a machine-learned potential)

R = chloromethyl: C=[NH2+].NCCCl → C=N.[NH3+]CCCl

barrier, reaction energy (kcal/mol)
R = trifluoromethyl, 0.7 ± 0.6, -1.2 ± 0.6
R = methylsulfinyl, 0.8 ± 0.5, -1.0 ± 0.5
R = chloromethyl, 0.8 ± 0.4, -2.7 ± 0.4
R = chloro, 0.9 ± 0.3, -1.1 ± 0.3
R = phenoxy, 1.8 ± 0.8, 0.2 ± 0.8
R = acetyl, 1.8 ± 0.5, -0.7 ± 0.5
R = fluoro, 2.8 ± 0.3, 1.5 ± 0.3
R = methoxy, 3.8 ± 0.4, 1.2 ± 0.4
R = cyanomethyl, 4.1 ± 0.5, 3.6 ± 0.5